Easiest reactions found, calculated (gas phase, electronic energies; products apart; from a machine-learned potential)

Reactions of C=N/C(=C(/O)C=N)C(C)C
→ C=N/C(=C(/[O-])C=[NH2+])C(C)C: activation energy 19.9 ± 0.7 kcal/mol, ΔE +13.3 ± 0.7 kcal/mol  ([1,4] hydrogen shift)
→ CC(C)C1=NCNC=C1O: activation energy 35.9 ± 0.7 kcal/mol, ΔE -9.3 ± 0.7 kcal/mol  (ring closure (ring of 6))
→ C/N=C(\C(O)=C=N)C(C)C: activation energy 44.2 ± 0.7 kcal/mol, ΔE +22.1 ± 0.7 kcal/mol  ([1,5] hydrogen shift)


Reactions of C/C(=C1\CO1)C(C)F
→ C[C@H](F)[C@]1(C)CC1=O: activation energy 33.3 ± 2.1 kcal/mol, ΔE -10.7 ± 0.6 kcal/mol  ([1,3] shift of a group)
→ C=C/C(C)=C1/CO1.F: activation energy 55.9 ± 0.6 kcal/mol, ΔE +11.9 ± 0.6 kcal/mol  (loss of hydrogen fluoride)